Isomers by computed energy, kcal/mol (electronic energies, gas phase; best shapes found; machine-learned potential, ±0.6 kcal/mol)

| isomer | energy |
|---|---|
| CC1=CC(Br)C(C)(C)O1 | 0.0 |
| C/C=C1/OC(C)(C)C1Br | 22.1 |
| CC#CC(Br)C(C)(C)O | 28.1 |
| CC(Br)=C=CC(C)(C)O | 30.6 |
| C[C@H]1OC(C)(C)[C@H]2[Br+][C-]12 | 71.2 |